Calculated barriers (gas phase, no zero-point energy; relative to separate molecules; closed-shell steps only; from a machine-learned potential)

reactant: N#C[C@]12N[C@H]1S2
product: N#CC(=S)C=N
barrier: 0.68 ± 0.02 eV

reactant: N#C[C@]12N[C@H]1S2
product: N#CC(=N)C=S
barrier: 0.81 ± 0.02 eV

reactant: N#C[C@]12N[C@H]1S2
product: N#CC12CN1S2
barrier: 2.56 ± 0.09 eV

reactant: F/C=C1/C=CS1.NC(F)OC=O
product: N[C@H](F)O[C@@H]1O[C@@H](F)C2=C[C@H]1S2
barrier: 1.85 ± 0.04 eV

reactant: F/C=C1/C=CS1.NC(F)OC=O
product: N[C@H](F)O[C@H]1O[C@@H](F)C2=C[C@H]1S2
barrier: 2.05 ± 0.04 eV

reactant: F/C=C1/C=CS1.NC(F)OC=O
product: N[C@H](F)O[C@@H]1O[C@@H]2C=C(S2)[C@H]1F
barrier: 2.10 ± 0.04 eV

reactant: F/C=C1/C=CS1.NC(F)OC=O
product: N[C@H](F)O[C@@H]1O[C@H]2C=C(S2)[C@@H]1F
barrier: 2.35 ± 0.04 eV

reactant: C[C@H](F)[C@H](N)F.O[C-]1C2O[S+]12
product: C[C@@H]([C@H](N)F)[C@@H]1OSC1=O.F
barrier: 2.01 ± 0.03 eV

reactant: C[C@H](F)[C@H](N)F.O[C-]1C2O[S+]12
product: C[C@H](F)[C@@H](F)N[C@H]1OS[C@@H]1O
barrier: 2.73 ± 0.03 eV

reactant: C=C(N)C(NC)/C(Br)=C/N
product: CN[C@H]1[C@]2(Br)[C@@H](N)C[C@]12N
barrier: 2.61 ± 0.03 eV

reactant: C=C(N)C(NC)/C(Br)=C/N
product: C=C(N)/C(=C\C=[NH2+])NC.[Br-]
barrier: 2.71 ± 0.03 eV

reactant: C=C(N)C(NC)/C(Br)=C/N
product: C=C(N)/C=C(\Br)CN.C=N
barrier: 2.73 ± 0.03 eV

reactant: C=C(N)C(NC)/C(Br)=C/N
product: CN[C@H]1C(=N)C[C@]1(Br)CN
barrier: 2.95 ± 0.09 eV